Calculated reactions, lowest barriers found (electronic energies, gas phase; reactants and products apart; ±1 kcal/mol)

C#N.CC(=O)/C=C/P(C)C

| product | barrier (kcal/mol) | reaction energy (kcal/mol) |
|---|---|---|
| CC1=CC(P(C)C)N=CO1 | 28.9 | -15.1 |
| C/C(O)=C/C(C#N)P(C)C | 33.0 | -18.8 |
| CC(=C=CP(C)C)OC=N | 53.3 | 17.0 |
| CP(C)/C=C/C(=O)CC=N | 92.1 | -7.2 |

C=CC(=O)Cc1ccc(OC)cc1.F

| product | barrier (kcal/mol) | reaction energy (kcal/mol) |
|---|---|---|
| COc1ccc(C/C(O)=C/CF)cc1 | 23.1 | -2.2 |
| COc1ccc(CC(=O)CCF)cc1 | 46.4 | -12.3 |
| C=CC(=O)CC1=CC=C(OC)CC1F | 57.1 | 15.5 |

CC(=O)/C=C/c1ccc(C#N)cc1.F

| product | barrier (kcal/mol) | reaction energy (kcal/mol) |
|---|---|---|
| CC(O)(F)/C=C/c1ccc(C#N)cc1 | 33.8 | -7.0 |
| CC(=O)C(F)Cc1ccc(C#N)cc1 | 54.5 | -9.6 |
| C=Cc1ccc(C#N)cc1.CC(=O)F | 59.3 | -0.8 |
| CC(=O)C/C=C1/C=CC(C#N)=CC1F | 62.7 | 22.1 |